[R]CN=C=S with methanethiol (addition): calculated barriers for 11 substituents R (electronic energies, gas phase; relative to separate molecules; lowest routes found)

R = 4-chlorophenyl: CS.S=C=NCc1ccc(Cl)cc1 → CSC(=S)NCc1ccc(Cl)cc1

barrier, eV
CS.[SiH3]CN=C=S → CSC(=S)NC[SiH3]: 1.38 ± 0.02
CS.OCN=C=S → CSC(=S)NCO: 1.41 ± 0.02
CS.NC(=O)CN=C=S → CSC(=S)NCC(N)=O: 1.37 ± 0.03
CN=C=S.CS → CNC(=S)SC: 1.40 ± 0.02
CS.S=C=NCc1ccncc1 → CSC(=S)NCc1ccncc1: 1.34 ± 0.04
CC(C)(C)CN=C=S.CS → CSC(=S)NCC(C)(C)C: 1.45 ± 0.03
COC(=O)CN=C=S.CS → COC(=O)CNC(=S)SC: 1.46 ± 0.03
CC(=O)CN=C=S.CS → CSC(=S)NCC(C)=O: 1.36 ± 0.03
CS.S=C=NCC1CCC1 → CSC(=S)NCC1CCC1: 1.45 ± 0.03
CS.S=C=NCc1ccc(Cl)cc1 → CSC(=S)NCc1ccc(Cl)cc1: 1.36 ± 0.04
C#CCN=C=S.CS → C#CCNC(=S)SC: 1.32 ± 0.02